Isomers by computed energy, kcal/mol (gas phase, electronic energies; best shapes found; ±0.6 kcal/mol)

isomer,energy
CC(CF)C(=O)CC(=O)Cl,0
C=C(OC(=O)Cl)C(C)CF,11
C[C@@H]1C[C@@]1(CF)OC(=O)Cl,18
C/C(CF)=C1\CC(O)(Cl)O1,26

---

isomer,energy
C=C=CC(=N)C(C)O,0
C=C=C=C(N)C(C)O,12
C=C=C1C[C@@H](O)[C@@H]1N,15
C=C=C[C@@]1(N)O[C@H]1C,16

---

isomer,energy
CC(=O)CC1C=CC2=C1CC=C2,0
CC(=O)C[C@@H]1C=CC2=CC=C[C@@H]21,1
CC(=O)C[C@@H]1C=C[C@@H]2C=CC=C21,6
CC(=O)[C@H]1[C@@H]2C=C3C=CC[C@@H]3[C@@H]21,7

---

isomer,energy
CC#CC(C)(Br)CCC,0
CCCC(C)=C=C(C)Br,0
CCCC1(C)C(C)=C1Br,20

---

isomer,energy
BrC1CC=C2C=CC=C21,0
BrC1C=CC2=C1CC=C2,3
Br[C@@H]1C=CC2=CC=C[C@@H]21,5
Br[C@@H]1C=C[C@@H]2C=CC=C21,9
Br[C@@H]1[C@H]2C=C3C=C[C@H]2[C@@H]31,75

---

isomer,energy
CO[C@@H]1C(=N)[C@H]2N=C2N1N,0
CO[C@@H](N=N)C(=N)[C@@H]1[C]N1,19
COC1=C([NH-])C2N=C2N1[NH3+],52